Calculated reactions (gas phase, no zero-point energy; relative to separate molecules; closed-shell steps only; ±0.6 kcal/mol)

O=S(=O)(Cl)CF.S
- O=S(O)(S)(Cl)CF: barrier 41 kcal/mol
- Cl.O=S(=O)(S)CF: barrier 48 kcal/mol

* * *

CC(=O)OCS(=O)(=O)Cl.S
- CC(O)(S)OCS(=O)(=O)Cl: barrier 45 kcal/mol
- CC(=O)OCS(=O)(=O)S.Cl: barrier 46 kcal/mol
- CC(=O)OCS(=O)(O)(S)Cl: barrier 50 kcal/mol

* * *

O=S(=O)(Cl)CCO.S
- O=S(O)(S)(Cl)CCO: barrier 47 kcal/mol
- Cl.O=S(=O)(S)CCO: barrier 49 kcal/mol

* * *

BO.O=S(=O)(Cl)CCc1ccccc1
- O=S(Cl)CCc1ccccc1.OBO: barrier 55 kcal/mol